Calculated barriers for different R in [R]CS(=O)(=O)Cl with 1,3-butadiene (addition) (electronic energies, gas phase; relative to separate molecules; closed-shell steps only; lowest routes found; machine-learned potential, ±0.8 kcal/mol)

R = 2-oxopropyl: C=CC=C.CC(=O)CCS(=O)(=O)Cl → C=CCCOS(=O)(Cl)=CCC(C)=O

R,barrier / kcal/mol,reaction energy / kcal/mol
fluoro,64,38
aminomethyl,71,32
2-oxopropyl,70,34
chloromethyl,64,31
H,63,33